CS(=O)CC(=O)Cl with 8 partners: lowest calculated barriers found (gas phase, electronic energies; reactants and products apart; closed-shell steps only; from a machine-learned potential, ±0.7 kcal/mol)

| partner | products | barrier (kcal/mol) | reaction energy (kcal/mol) |
|---|---|---|---|
| formonitrile oxide | C[S+](/C=C(/[O-])Cl)O/C=N\O | 18 | -13 |
| boron trifluoride | CS(=O)CC(=O)F.FB(F)Cl | 23 | 12 |
| vinyl alcohol | C=COC(=O)CS(C)=O.Cl | 26 | -9 |
| hydrazine | CS(=O)CC(O)(Cl)NN | 31 | -16 |
| hydrogen chloride | CS(=O)CC(O)(Cl)Cl | 33 | -4 |
| formic acid | CS(=O)CC(=O)OC=O.Cl | 37 | 3 |
| hydrogen cyanide | C[S+](/C=C(\[O-])Cl)OC=N | 37 | 3 |
| methanol | CS(=O)CC(=O)CO.Cl | 56 | -10 |